[R]C1=CC(=O)OC1=O with acetate (addition): calculated barriers against R (electronic energies, gas phase; relative to the pair in contact; lowest routes found; ±0.7 kcal/mol)

R = isopropenyl: C=C(C)C1=CC(=O)OC1=O.CC(=O)[O-] → C=C(C)C1=C([O-])OC(=O)C1OC(C)=O

R,barrier relative to R = H / kcal/mol,reaction energy / kcal/mol
bromo,-2,-2
isopropenyl,-2,-3
H,0,+2
cyanomethyl,0,+2
difluoromethyl,+1,-5
acetoxy,+6,+8
(R = H: 5 kcal/mol)